Calculated reactions, lowest barriers found (gas phase, no zero-point energy; products apart; closed-shell steps only; machine-learned potential, ±0.6 kcal/mol)

# O=c1ccn(O)cc1
- OC1=C=CN(O)C=C1: Ea = 60.4 kcal/mol   ΔE 39.4 kcal/mol  ([1,3] hydrogen shift)
- O=C1C=CN2OC2C1: Ea = 83.2 kcal/mol   ΔE 23.8 kcal/mol
- O.O=C1C=C=NC=C1: Ea = 85.5 kcal/mol   ΔE 22.7 kcal/mol  (loss of water)
- C#C.O=C=C/C=N/O: Ea = 87.5 kcal/mol   ΔE 64.5 kcal/mol  (retro-[4+2] cycloaddition)

* * *

# NCN(C=O)CC(F)F
- C=N.O/C=N/CC(F)F: Ea = 39.8 kcal/mol   ΔE 32.1 kcal/mol
- C=N.O=CNCC(F)F: Ea = 65.6 kcal/mol   ΔE 20.5 kcal/mol
- F.NCN(C=O)/C=C/F: Ea = 69.7 kcal/mol   ΔE 22.1 kcal/mol  (loss of hydrogen fluoride)
- NC/N=C/OCC(F)F: Ea = 76.1 kcal/mol   ΔE 18.8 kcal/mol  ([1,3] shift of a group)
- O/C=N\CNCC(F)F: Ea = 83.1 kcal/mol   ΔE 13.8 kcal/mol
- C=C(F)F.NC/N=C/O: Ea = 84.3 kcal/mol   ΔE 37.9 kcal/mol
- C=C(F)F.NC/N=C\O: Ea = 89.2 kcal/mol   ΔE 36.1 kcal/mol
- C=C(F)F.NCNC=O: Ea = 108.8 kcal/mol   ΔE 23.9 kcal/mol